Calculated relative energies of isomers, kcal/mol (gas phase, no zero-point energy; best shapes found; machine-learned potential)

| isomer | energy |
|---|---|
| C/C(F)=C(\C)C1=COCC1 | 0.0 |
| C=C(F)/C(C)=C1/CCOC1 | 5.4 ± 0.7 |
| C=C(F)C(C)C(=C)CC=O | 6.6 ± 0.7 |
| CC1=C(F)CC12CCOC2 | 13.9 ± 0.7 |
| C=C/C(CO)=C(\C)C(=C)F | 16.0 ± 0.7 |

| isomer | energy |
|---|---|
| N=C1CC[C@H](N)[C@H]1OC=O | 0.0 |
| N[C@H]1CCC2=NOCO[C@@H]21 | 43.1 ± 0.7 |
| CCC1=NOCOC1C=N | 55.6 ± 0.7 |
| COC1=C(N=O)CCC1N | 67.3 ± 0.7 |

| isomer | energy |
|---|---|
| CO/C(C)=N/OCC=O | 0.0 |
| CO/C(C)=N/O/C=C\O | 3.3 ± 0.7 |
| CO/C(C)=N\OCC=O | 3.3 ± 0.7 |
| COC1(C)NOC=CO1 | 6.4 ± 0.7 |
| CO/C(C)=N\O/C=C\O | 8.2 ± 0.7 |
| C=C(NO/C=C\O)OC | 23.1 ± 0.7 |

| isomer | energy |
|---|---|
| O=C1COC=CC1O | 0.0 |
| OC1=COC=CC1O | 3.0 ± 0.3 |
| O=C[C@H]1CC(=O)[C@@H]1O | 3.5 ± 0.3 |
| O=C1CO[C@H]2C[C@@H]1O2 | 10.9 ± 0.3 |
| O=C1COC[C@H]2O[C@@H]12 | 15.6 ± 0.3 |

| isomer | energy |
|---|---|
| CC(=O)N(CC=O)CC(=O)O | 0.0 |
| CC(=O)OCC/N=C/C(=O)O | 5.9 ± 0.8 |
| CC(=O)OC1CN1CC(=O)O | 19.7 ± 0.8 |
| C=C(O)OC1CN1CC(=O)O | 47.1 ± 0.8 |
| C[C@]1(O)OC(O)=CN2C[C@H]2O1 | 53.2 ± 0.8 |

| isomer | energy |
|---|---|
| CCCC[Si](C)(N)S | 0.0 |
| CC[C@H](C)N[Si@H](C)S | 12.8 ± 0.6 |
| C[C@H](N)CC[Si@H](C)S | 28.9 ± 0.6 |